Calculated reaction path (gas phase, electronic energies; ±2 kJ/mol)

C/N=C(/C)C(Br)[SiH2]N → C=[NH+]/C(C)=C\[SiH2]N.[Br-] (loss of bromide)

Start (Å)
C 1.13 1.40 -1.06
N 1.02 0.01 -1.44
C 0.55 -0.87 -0.64
C 0.46 -2.29 -1.12
C 0.05 -0.68 0.78
Br 1.45 0.01 1.98
Si -1.56 0.29 1.13
N -1.46 1.98 1.32
H 2.19 1.66 -0.99
H 0.65 1.67 -0.11
H 0.70 2.00 -1.86
H 1.06 -2.94 -0.48
H -0.58 -2.64 -1.07
H 0.81 -2.35 -2.14
H -0.14 -1.67 1.19
H -2.47 0.02 0.00
H -2.04 -0.28 2.39
H -0.93 2.37 2.09
H -1.44 2.60 0.52

Saddle point (Å), 202 kJ/mol above the start
C 1.30 1.19 -0.67
N 1.37 -0.08 -1.14
C 0.49 -1.00 -0.71
C 0.81 -2.40 -1.15
C -0.50 -0.78 0.24
Br 1.14 0.52 2.28
Si -1.74 0.49 0.85
N -1.37 2.16 0.80
H 2.10 1.84 -1.03
H 1.48 0.99 0.57
H 0.33 1.67 -0.53
H 1.61 -2.82 -0.53
H -0.06 -3.05 -1.08
H 1.17 -2.38 -2.18
H -0.83 -1.72 0.68
H -2.89 0.33 -0.07
H -2.11 -0.03 2.17
H -0.78 2.57 1.51
H -2.08 2.80 0.47

Product (Å), +24 kJ/mol from the start
C 0.77 1.24 -0.99
N 1.06 0.16 -0.39
C 0.25 -1.01 -0.44
C 1.00 -2.24 -0.81
C -1.04 -0.92 -0.08
Br 2.33 1.11 2.11
Si -1.96 0.51 0.70
N -0.95 1.87 0.92
H 1.35 2.12 -0.76
H 1.76 0.29 0.45
H -0.02 1.26 -1.73
H 1.83 -2.39 -0.11
H 0.36 -3.11 -0.78
H 1.44 -2.15 -1.81
H -1.58 -1.86 -0.11
H -3.07 0.92 -0.19
H -2.55 -0.07 1.92
H -0.12 1.79 1.51
H -1.40 2.76 1.09

Bond lengths, start to saddle to product (Å; atoms in order): C1–H10 1.09, 1.27, 1.99; C5–Br6 1.96, 2.92, 4.50; N2–H10 2.15, 2.01, 1.10